Calculated reactions, lowest barriers found (gas phase, electronic energies; reactants and products apart)

Reactant: CCCC=O.CN/C(C)=C/P
Product: CCC[C@H](O)[C@](C)(C=P)NC
Barrier: 124 ± 3 kJ/mol
Reaction energy: -18 ± 3 kJ/mol

Reactant: CCCC=O.CN/C(C)=C/P
Product: CCCC(O)N(C)/C(C)=C/P
Barrier: 139 ± 3 kJ/mol
Reaction energy: -45 ± 3 kJ/mol

* * *

Reactant: C/N=C(\C)C(C)(N)O
Product: C/N=C(\C)C(C)=O.N
Barrier: 164 ± 2 kJ/mol
Reaction energy: 42 ± 2 kJ/mol

Reactant: C/N=C(\C)C(C)(N)O
Product: C/N=C(\C)C(C)=N.O
Barrier: 239 ± 2 kJ/mol
Reaction energy: 55 ± 2 kJ/mol

Reactant: C/N=C(\C)C(C)(N)O
Product: C=C(N)/C(C)=N/C.O
Barrier: 289 ± 2 kJ/mol
Reaction energy: 66 ± 2 kJ/mol

Reactant: C/N=C(\C)C(C)(N)O
Product: C.C/N=C(\C)C(N)=O
Barrier: 312 ± 2 kJ/mol
Reaction energy: -15 ± 2 kJ/mol

* * *

Reactant: CC(CO)C(=N)OCO
Product: C=O.CC(CO)C(N)=O
Barrier: 155 ± 3 kJ/mol
Reaction energy: 3 ± 3 kJ/mol

Reactant: CC(CO)C(=N)OCO
Product: C/C=C(\N)OCO.C=O
Barrier: 172 ± 3 kJ/mol
Reaction energy: 138 ± 3 kJ/mol

Reactant: CC(CO)C(=N)OCO
Product: C=O.CC(CO)C(=N)O
Barrier: 226 ± 3 kJ/mol
Reaction energy: 62 ± 3 kJ/mol

Reactant: CC(CO)C(=N)OCO
Product: CC(C#N)CO.OCO
Barrier: 261 ± 3 kJ/mol
Reaction energy: 37 ± 3 kJ/mol

Reactant: CC(CO)C(=N)OCO
Product: C/C(CO)=C(/N)OCO
Barrier: 269 ± 3 kJ/mol
Reaction energy: 58 ± 3 kJ/mol

* * *

Reactant: CC#COC1=C=CCC=N1
Product: CC#COc1ccccn1
Barrier: 132 ± 3 kJ/mol
Reaction energy: -328 ± 3 kJ/mol

Reactant: CC#COC1=C=CCC=N1
Product: CC(=C=O)C1CC=C=C=N1
Barrier: 167 ± 3 kJ/mol
Reaction energy: -69 ± 3 kJ/mol

Reactant: CC#COC1=C=CCC=N1
Product: C#N.C=CC#COC#CC
Barrier: 176 ± 3 kJ/mol
Reaction energy: 56 ± 3 kJ/mol

* * *

Reactant: C[C@H](Cl)[C@H](S)/N=C(/Br)CCl
Product: C[C@H](Cl)[C@H]([S-])/[NH+]=C(/Br)CCl
Barrier: 149 ± 3 kJ/mol
Reaction energy: 93 ± 3 kJ/mol

Reactant: C[C@H](Cl)[C@H](S)/N=C(/Br)CCl
Product: CC(Cl)/C=N/C(Br)=C/Cl.S
Barrier: 205 ± 3 kJ/mol
Reaction energy: 70 ± 3 kJ/mol

Reactant: C[C@H](Cl)[C@H](S)/N=C(/Br)CCl
Product: C=C(Br)/N=C(\S)C(C)Cl.Cl
Barrier: 243 ± 3 kJ/mol
Reaction energy: 45 ± 3 kJ/mol

Reactant: C[C@H](Cl)[C@H](S)/N=C(/Br)CCl
Product: C=CC(S)/N=C(/Br)CCl.Cl
Barrier: 251 ± 3 kJ/mol
Reaction energy: 89 ± 3 kJ/mol

Reactant: C[C@H](Cl)[C@H](S)/N=C(/Br)CCl
Product: C=CCl.S/C=N/C(Br)CCl
Barrier: 264 ± 3 kJ/mol
Reaction energy: 94 ± 3 kJ/mol

Reactant: C[C@H](Cl)[C@H](S)/N=C(/Br)CCl
Product: C=C(Br)/N=C(/S)C(C)Cl.Cl
Barrier: 285 ± 3 kJ/mol
Reaction energy: 56 ± 3 kJ/mol

Reactant: C[C@H](Cl)[C@H](S)/N=C(/Br)CCl
Product: CCCl.S=C/N=C(/Br)CCl
Barrier: 346 ± 3 kJ/mol
Reaction energy: 82 ± 3 kJ/mol

* * *

Reactant: CN=C=NCC(C)(O)OC
Product: CN=C=NCC(C)=O.CO
Barrier: 204 ± 3 kJ/mol
Reaction energy: 55 ± 3 kJ/mol

Reactant: CN=C=NCC(C)(O)OC
Product: CNC1=NCC(C)(OC)O1
Barrier: 215 ± 3 kJ/mol
Reaction energy: -85 ± 3 kJ/mol

Reactant: CN=C=NCC(C)(O)OC
Product: C=C(CN=C=NC)OC.O
Barrier: 292 ± 3 kJ/mol
Reaction energy: 87 ± 3 kJ/mol

Reactant: CN=C=NCC(C)(O)OC
Product: C=C(O)CN=C=NC.CO
Barrier: 305 ± 3 kJ/mol
Reaction energy: 105 ± 3 kJ/mol

Reactant: CN=C=NCC(C)(O)OC
Product: C=C(O)OC.C=N/C=N/C
Barrier: 318 ± 3 kJ/mol
Reaction energy: 133 ± 3 kJ/mol

Reactant: CN=C=NCC(C)(O)OC
Product: C.CN=C=NCC(=O)OC
Barrier: 361 ± 3 kJ/mol
Reaction energy: -6 ± 3 kJ/mol

* * *

Reactant: NC1OC1=C=S
Product: N/C=C(/[O-])C#[S+]
Barrier: 29 ± 9 kJ/mol
Reaction energy: -17 ± 9 kJ/mol

Reactant: NC1OC1=C=S
Product: N/C=C(\[O-])C#[S+]
Barrier: 56 ± 9 kJ/mol
Reaction energy: -70 ± 2 kJ/mol

* * *

Reactant: C/C=N/SC.CNC#CNO
Product: CN[C][C@]1(NO)[C@H](C)N1SC
Barrier: 58 ± 3 kJ/mol
Reaction energy: -27 ± 3 kJ/mol

Reactant: C/C=N/SC.CNC#CNO
Product: CNC#CNOC(C)NSC
Barrier: 167 ± 3 kJ/mol
Reaction energy: -65 ± 3 kJ/mol